Easiest reactions found, calculated (gas phase, electronic energies; reactants and products apart; closed-shell steps only; from a machine-learned potential)

Reactant: CC1C=CCSC1
Product: C=C[C@@H]1SC[C@H]1C
Barrier: 63 ± 2 kcal/mol
Reaction energy: 16 ± 1 kcal/mol

Reactant: CC1C=CCSC1
Product: C=C[C@@H]1SC[C@@H]1C
Barrier: 64 ± 2 kcal/mol
Reaction energy: 17 ± 1 kcal/mol

Reactant: CC1C=CCSC1
Product: C=C/C=C(/C)CS
Barrier: 68 ± 2 kcal/mol
Reaction energy: 15 ± 1 kcal/mol

Reactant: CC1C=CCSC1
Product: C=CCC(C)C=S
Barrier: 68 ± 1 kcal/mol
Reaction energy: 19 ± 1 kcal/mol

Reactant: CC1C=CCSC1
Product: C.C1=CCSC=C1
Barrier: 82 ± 1 kcal/mol
Reaction energy: 16 ± 1 kcal/mol

Reactant: CON=C=C=C/C=C/N
Product: C=O.N#C/C=C\C=C\N
Barrier: 21 ± 1 kcal/mol
Reaction energy: -60 ± 1 kcal/mol

Reactant: CON=C=C=C/C=C/N
Product: C=O.N#C/C=C/C=C/N
Barrier: 23 ± 1 kcal/mol
Reaction energy: -59 ± 1 kcal/mol

Reactant: CON=C=C=C/C=C/N
Product: CO/C(C#N)=C\C=C\N
Barrier: 30 ± 2 kcal/mol
Reaction energy: -68 ± 1 kcal/mol

Reactant: S=C(S)C1CC1
Product: SC1=CCCS1
Barrier: 49 ± 2 kcal/mol
Reaction energy: -14 ± 1 kcal/mol

Reactant: S=C(S)C1CC1
Product: CCC1SC1=S
Barrier: 51 ± 1 kcal/mol
Reaction energy: -1 ± 1 kcal/mol

Reactant: S=C(S)C1CC1
Product: C=CC=C(S)S
Barrier: 52 ± 2 kcal/mol
Reaction energy: 1 ± 1 kcal/mol

Reactant: S=C(S)C1CC1
Product: C1CC1C1SS1
Barrier: 59 ± 2 kcal/mol
Reaction energy: 5 ± 1 kcal/mol

Reactant: S=C(S)C1CC1
Product: C=CCC(=S)S
Barrier: 59 ± 2 kcal/mol
Reaction energy: -1 ± 1 kcal/mol

Reactant: S=C(S)C1CC1
Product: SC(S)=C1CC1
Barrier: 67 ± 1 kcal/mol
Reaction energy: 21 ± 1 kcal/mol

Reactant: S=C(S)C1CC1
Product: S[C@@]12CC[C@@H]1S2
Barrier: 69 ± 2 kcal/mol
Reaction energy: 9 ± 1 kcal/mol

Reactant: S=C(S)C1CC1
Product: SC1(S)[C@@H]2C[C@@H]21
Barrier: 77 ± 1 kcal/mol
Reaction energy: 31 ± 1 kcal/mol

Reactant: CC1NCPC(Cl)=C1N=O
Product: CC1[NH2+]CP=C(Cl)/C1=N\[O-]
Barrier: 43 ± 1 kcal/mol
Reaction energy: 21 ± 1 kcal/mol

Reactant: CC1NCPC(Cl)=C1N=O
Product: C/C=C(/N=O)C(=P)Cl.C=N
Barrier: 48 ± 1 kcal/mol
Reaction energy: 36 ± 1 kcal/mol

Reactant: CC1NCPC(Cl)=C1N=O
Product: C=N[C@@H](C)[C@H](N=O)C(=P)Cl
Barrier: 64 ± 1 kcal/mol
Reaction energy: 19 ± 1 kcal/mol

Reactant: CC1NCPC(Cl)=C1N=O
Product: C.O=NC1=CNCP=C1Cl
Barrier: 68 ± 1 kcal/mol
Reaction energy: 7 ± 1 kcal/mol

Reactant: CB(O)/C(S)=C(\C)NF
Product: CB(O)C(=S)C(C)=N.F
Barrier: 18 ± 1 kcal/mol
Reaction energy: -34 ± 1 kcal/mol

Reactant: CCC(C(C)C)P(N)CC
Product: CC.CCC(P=N)C(C)C
Barrier: 85 ± 1 kcal/mol
Reaction energy: 25 ± 1 kcal/mol

Reactant: CCC(C(C)C)P(N)CC
Product: CCCC(C)C.CCP=N
Barrier: 89 ± 1 kcal/mol
Reaction energy: 24 ± 1 kcal/mol

Reactant: CCC(C(C)C)P(N)CC
Product: C.C=C(C(C)C)P(N)CC
Barrier: 91 ± 2 kcal/mol
Reaction energy: 17 ± 1 kcal/mol

Reactant: CCC(C(C)C)P(N)CC
Product: C.C=P(N)=C(CC)C(C)C
Barrier: 95 ± 2 kcal/mol
Reaction energy: 51 ± 1 kcal/mol

Reactant: C=C1CCC(N)NC1
Product: C=C(CN)CCC=N
Barrier: 58 ± 1 kcal/mol
Reaction energy: 14 ± 1 kcal/mol

Reactant: C=C1CCC(N)NC1
Product: C=C(C)CCC(=N)N
Barrier: 60 ± 1 kcal/mol
Reaction energy: -3 ± 1 kcal/mol

Reactant: C=C1CCC(N)NC1
Product: C=C1CCC=NC1.N
Barrier: 62 ± 1 kcal/mol
Reaction energy: 13 ± 1 kcal/mol

Reactant: C=C1CCC(N)NC1
Product: C[C@@]12CC[C@@H](NC1)N2
Barrier: 83 ± 1 kcal/mol
Reaction energy: -5 ± 1 kcal/mol

Reactant: C=C1CCC(N)NC1
Product: C[C@@]12CC[C@@H](N)N1C2
Barrier: 84 ± 1 kcal/mol
Reaction energy: 9 ± 1 kcal/mol

Reactant: C=C1CCC(N)NC1
Product: C=C(CC)CNC=N
Barrier: 91 ± 1 kcal/mol
Reaction energy: 8 ± 1 kcal/mol

Reactant: C/N=N\C=C\P.N=C=CC(=O)Cl
Product: C/N=N\[C@@H](C=P)[C@H](C=N)C(=O)Cl
Barrier: 32 ± 1 kcal/mol
Reaction energy: -23 ± 1 kcal/mol

Reactant: C/N=N\C=C\P.N=C=CC(=O)Cl
Product: C/N=N\[C@@H](C=P)[C@@H](C=N)C(=O)Cl
Barrier: 35 ± 1 kcal/mol
Reaction energy: -28 ± 1 kcal/mol

Reactant: CC1COP1.CC=C=C=CC
Product: C/C=C\C(=C/C)P1OCC1C
Barrier: 20 ± 1 kcal/mol
Reaction energy: -51 ± 1 kcal/mol

Reactant: C[B-](=C=O)C=[NH2+]
Product: CB1C(=O)C1N
Barrier: 49 ± 1 kcal/mol
Reaction energy: 46 ± 1 kcal/mol

Reactant: C[B-](=C=O)C=[NH2+]
Product: CB(C=N)C=O
Barrier: 50 ± 1 kcal/mol
Reaction energy: 21 ± 1 kcal/mol

Reactant: CN/C=C/C=C1/NN1C
Product: CNC1C=CC(=N)N1C
Barrier: 23 ± 1 kcal/mol
Reaction energy: -61 ± 1 kcal/mol

Reactant: CN/C=C/C=C1/NN1C
Product: CN[C@@H]1C=C[C@@]12NN2C
Barrier: 37 ± 1 kcal/mol
Reaction energy: 7 ± 1 kcal/mol

Reactant: C/C=N/C(C)(C)C#COCF
Product: CC#N.CC(C)=C=COCF
Barrier: 36 ± 1 kcal/mol
Reaction energy: -9 ± 1 kcal/mol

Reactant: C/C=N/C(C)(C)C#COCF
Product: C=CN1/C(=C/OCF)C1(C)C
Barrier: 58 ± 1 kcal/mol
Reaction energy: 4 ± 1 kcal/mol